Lowest calculated barriers found (gas phase, no zero-point energy; products apart; from a machine-learned potential, ±0.03 eV)

**CC/C(=C/OC)C1(C)[BH2-][OH+]1**

| product | reaction energy (eV) | barrier (eV) | kind |
|---|---|---|---|
| CC/C(=C/OC)C1(C)BO1.[H][H] | +0.39 | 1.72 | loss of hydrogen |
| BO[C@]1(C)[C@@H](CC)[C@H]1OC | -0.97 | 2.27 |  |
| C.CCC(/C=[O+]/C)=C1/[BH2-]O1 | +0.18 | 3.04 | loss of methane |